Computed barriers and reaction energies (gas phase, no zero-point energy; relative to the pair in contact; products in contact; machine-learned potential)

O=C(CO)[O:1][OH:2].[Cl-:3]>>O=C(CO)[O-:1].[OH:2][Cl:3]
broken O1–O2; formed O2–Cl3
activation energy 18 ± 1 kcal/mol; ΔE -14 ± 1 kcal/mol

O=[C:2]([CH2:1]O)[O:3][OH:4].[Cl-:5]>>O=[C:2]([O-:3])[OH:4].O[CH2:1][Cl:5]
broken C1–C2, O3–O4; formed C1–Cl5, C2–O4
activation energy 46 ± 2 kcal/mol; ΔE -63 ± 1 kcal/mol